Calculated reactions, lowest barriers found (gas phase, electronic energies; reactants and products apart; closed-shell steps only; machine-learned potential)

Start: C=CC(=C)OC.O=S(=O)(Cl)CCF

| product | reaction energy (kJ/mol) | barrier (kJ/mol) | kind |
|---|---|---|---|
| CO/C(C)=C/CC(F)CS(=O)(=O)Cl | -91 ± 4 | 231 ± 4 | addition |
| C=C(CCOS(=O)(Cl)=CCF)OC | 118 ± 4 | 244 ± 4 | addition |
| C/C=C(\CC(F)CS(=O)(=O)Cl)OC | -102 ± 4 | 245 ± 9 | addition |
| C=CC1(OC)COS1(=O)(Cl)CCF | 121 ± 4 | 250 ± 9 | [2+2] cycloaddition |
| C=C=C(CS(=O)(O)(Cl)CCF)OC | 258 ± 4 | 296 ± 4 | addition |

Start: O[C@H]1C=N[C@@H](O)CC1

| product | reaction energy (kJ/mol) | barrier (kJ/mol) | kind |
|---|---|---|---|
| N=CC(O)CCC=O | 28 ± 2 | 190 ± 2 |  |
| O.OC1CC=CC=N1 | 37 ± 2 | 297 ± 2 | loss of water |
| O[C@H]1CC[C@H]2O[C@H]2N1 | 32 ± 2 | 297 ± 2 |  |
| O.OC1C=NC=CC1 | 63 ± 2 | 311 ± 2 | loss of water |
| C=CC(O)C/N=C/O | 50 ± 2 | 351 ± 2 |  |
| O.OC1CCC=C=N1 | 198 ± 2 | 366 ± 2 | loss of water |
| C=CC(O)N/C=C\O | 92 ± 2 | 381 ± 3 |  |